Calculated relative energies of isomers, eV (gas phase, no zero-point energy; best shapes found; ±0.019 eV)

isomer,energy
CO/C=C(\C)C(C)=S,0.00
C=C(S)/C(C)=C/OC,0.39
COC1CC(S)=C1C,0.60

isomer,energy
CC(=O)C(O)=C=O,0.00
CC1=C(O)C(=O)O1,0.44
O=C/C(O)=C1\CO1,1.28